Computed reactions, easiest found (gas phase, electronic energies; products in contact; from a machine-learned potential, ±0.8 kcal/mol)

product, barrier, reaction energy (kcal/mol)

Start: COc1ccc(/C(C)=N/[OH2+])cc1
COc1ccc(/C(C)=[NH+]/O)cc1	26.4	-31.2  ([1,2] hydrogen shift)
C.C[O+]=C1C=CC(=C=NO)C=C1	50.0	11.4  (loss of methane)